Easiest reactions found, calculated (electronic energies, gas phase; relative to separate molecules; products apart, ions in contact; machine-learned potential)

reactant: CN=C=N.CN=[N+]=[N-]
product: C/N=c1/[nH]nnn1C
barrier: 128 ± 2 kJ/mol
reaction energy: -90 ± 2 kJ/mol

reactant: CN=C=N.CN=[N+]=[N-]
product: Cn1nnc(=N)n1C
barrier: 149 ± 2 kJ/mol
reaction energy: -57 ± 2 kJ/mol

reactant: CC(=O)CC1=CC(=O)NC1=O.CNC
product: CC(=O)C/C(=C/C(=O)N(C)C)C(N)=O
barrier: 121 ± 4 kJ/mol
reaction energy: -65 ± 4 kJ/mol

reactant: CC(=O)CC1=CC(=O)NC1=O.CNC
product: CC(=O)C[C@@H]1C(=O)NC(=O)[C@H]1N(C)C
barrier: 131 ± 4 kJ/mol
reaction energy: -90 ± 4 kJ/mol

reactant: O[C@@H]1[C@@H]2OO[C@]12F
product: O=CC(O)C(=O)F
barrier: 66 ± 9 kJ/mol
reaction energy: -491 ± 2 kJ/mol

reactant: O[C@@H]1[C@@H]2OO[C@]12F
product: OC1C=C(F)OO1
barrier: 139 ± 3 kJ/mol
reaction energy: -179 ± 2 kJ/mol

reactant: O=C1C=CC(=O)N1.c1cc[nH]c1
product: O=C1NC(=O)[C@H]2[C@@H]1[C@H]1C=C[C@@H]2N1
barrier: 74 ± 4 kJ/mol
reaction energy: -36 ± 4 kJ/mol

reactant: O=C1C=CC(=O)N1.c1cc[nH]c1
product: O=C1C=CC(OC2C=CNC2)=N1
barrier: 187 ± 4 kJ/mol
reaction energy: +110 ± 4 kJ/mol

reactant: O=C1C=CC(=O)N1.c1cc[nH]c1
product: O=C1C[C@@H]([C@@H]2C=CN=C2)C(=O)N1
barrier: 193 ± 4 kJ/mol
reaction energy: -41 ± 4 kJ/mol

reactant: O=C1C=CC(=O)N1.c1cc[nH]c1
product: O=C1C=C(C2C=CCN2)C(=O)N1
barrier: 229 ± 4 kJ/mol
reaction energy: +8 ± 4 kJ/mol

reactant: O=C1C=CC(=O)N1.c1cc[nH]c1
product: O=C1CC(n2cccc2)C(=O)N1
barrier: 236 ± 4 kJ/mol
reaction energy: -77 ± 4 kJ/mol

reactant: O=C1C=CC(=O)N1.c1cc[nH]c1
product: O=C1NC2=C[C@@H]1[C@H]1NC=C[C@H]1O2
barrier: 293 ± 4 kJ/mol
reaction energy: +286 ± 4 kJ/mol

reactant: [O+]#CCCCl
product: C[CH+]Cl.[C-]#[O+]
barrier: 175 ± 1 kJ/mol
reaction energy: +97 ± 2 kJ/mol

reactant: [O+]#CCCCl
product: C=C.[O+]#CCl
barrier: 187 ± 2 kJ/mol
reaction energy: +165 ± 2 kJ/mol

reactant: [O+]#CCCCl
product: C=CC#[O+].Cl
barrier: 194 ± 1 kJ/mol
reaction energy: +48 ± 2 kJ/mol

reactant: O.O=C1C=C([N+](=O)[O-])C(=O)N1
product: O=C1C=C(O)C(=O)N1.O=NO
barrier: 151 ± 3 kJ/mol
reaction energy: -61 ± 3 kJ/mol

reactant: O.O=C1C=C([N+](=O)[O-])C(=O)N1
product: O=C1C=C([N+]([O-])(O)O)C(=O)N1
barrier: 208 ± 3 kJ/mol
reaction energy: +145 ± 3 kJ/mol

reactant: C=CO.N=C=NCCO
product: N=C(CC=O)NCCO
barrier: 90 ± 3 kJ/mol
reaction energy: -139 ± 3 kJ/mol

reactant: C=CO.N=C=NCCO
product: CC=O.N#CNCCO
barrier: 98 ± 3 kJ/mol
reaction energy: -57 ± 3 kJ/mol

reactant: C=CO.N=C=NCCO
product: CC(O)OCCN=C=N
barrier: 196 ± 3 kJ/mol
reaction energy: -103 ± 3 kJ/mol

reactant: CO[C@@H]1N[C@H]1N=S
product: CO/C=N\C=N/S
barrier: 56 ± 9 kJ/mol
reaction energy: -148 ± 9 kJ/mol

reactant: CO[C@@H]1N[C@H]1N=S
product: CO/C=[NH+]/C=N/[S-]
barrier: 92 ± 9 kJ/mol
reaction energy: -13 ± 9 kJ/mol

reactant: CO[C@@H]1N[C@H]1N=S
product: CO/C=N\C=[NH+]\[S-]
barrier: 202 ± 9 kJ/mol
reaction energy: -133 ± 9 kJ/mol

reactant: CO[C@@H]1N[C@H]1N=S
product: COC1N/C1=N/S
barrier: 241 ± 9 kJ/mol
reaction energy: -15 ± 9 kJ/mol